Lowest calculated barriers found (gas phase, electronic energies; products apart, ions in contact; closed-shell steps only; machine-learned potential)

From CC(=O)NC([O-])C(C)=O

| product | barrier (eV) | reaction energy (eV) |
|---|---|---|
| CC(=O)C(O)/N=C(/C)[O-] | 0.84 ± 0.03 | -0.44 ± 0.03 |
| C=C([O-])C(O)NC(C)=O | 0.90 ± 0.03 | -0.17 ± 0.03 |
| C=C([O-])NC(O)C(C)=O | 1.03 ± 0.03 | 0.37 ± 0.03 |
| CC(=O)C=N.CC(=O)[O-] | 1.53 ± 0.03 | -0.20 ± 0.03 |
| CC(=O)N/C(O)=C(/C)[O-] | 2.19 ± 0.03 | 0.10 ± 0.03 |

From C#CCC(C)SCC

| product | barrier (eV) | reaction energy (eV) |
|---|---|---|
| C=C=C.C=CSCC | 2.60 ± 0.02 | 1.05 ± 0.02 |
| C#CCC=C.CCS | 3.34 ± 0.09 | 1.08 ± 0.02 |
| C#CC(C)CSCC | 4.24 ± 0.03 | 0.03 ± 0.02 |